Lowest calculated barriers found (gas phase, no zero-point energy; relative to separate molecules; products apart, ions in contact; closed-shell steps only)

reaction, reaction energy, barrier (kJ/mol)
NC1CC=C=C(Cl)C1=O -> Cl.NC1C=CC#CC1=O | 104 ± 3 | 249 ± 3
NC1CC=C=C(Cl)C1=O -> N[C@H]1C=CC2=C(Cl)[C@@]21O | 104 ± 3 | 254 ± 3
NC1CC=C=C(Cl)C1=O -> NC1=C(O)C(Cl)=C=CC1 | 16 ± 3 | 335 ± 3
C[C@H](Cl)C(=O)C#C[C@@H](N)Cl -> CC(Cl)C(=O)C#CC=N.Cl | 61 ± 3 | 114 ± 3
C[C@H](Cl)C(=O)C#C[C@@H](N)Cl -> CC(Cl)C(O)=C=C=C(N)Cl | 55 ± 3 | 273 ± 3
C[C@H](Cl)C(=O)C#C[C@@H](N)Cl -> C[C@H](Cl)C(O)=C=C1N[C@H]1Cl | 127 ± 3 | 281 ± 3
C[C@H](Cl)C(=O)C#C[C@@H](N)Cl -> C/C(Cl)=C(\O)C#CC(N)Cl | 25 ± 3 | 305 ± 3
C[C@H](Cl)C(=O)C#C[C@@H](N)Cl -> C#CC(=O)C(C)Cl.N=CCl | 85 ± 3 | 315 ± 3
C[C@H](Cl)C(=O)C#C[C@@H](N)Cl -> C[C@H](Cl)C(=O)/C=C1/N[C@H]1Cl | 17 ± 3 | 388 ± 3
C=C1CCC=C(/N=C\O)O1 -> C=C1CCC/C(=N\C=O)O1 | -25 ± 3 | 90 ± 3
C=C1CCC=C(/N=C\O)O1 -> C=C=C.C=CC(=O)/N=C\O | 137 ± 3 | 257 ± 3
C=C1CCC=C(/N=C\O)O1 -> C=C=CCCC(=O)/N=C\O | 36 ± 3 | 324 ± 3
C=C1CCC=C(/N=C\O)O1 -> C=CC/C=C\C(=O)/N=C\O | -7 ± 3 | 325 ± 3
C=C1CCC=C(/N=C\O)O1 -> C=C1O/C(=N\CO)[C@H]2C[C@@H]12 | 56 ± 3 | 457 ± 3
COCO/C(C)=[NH+]\O -> C[OH+]CO/C(C)=N\O | 76 ± 2 | 197 ± 2
COCO/C(C)=[NH+]\O -> CC1=[NH+]OCO1.CO | 39 ± 2 | 239 ± 2
COCO/C(C)=[NH+]\O -> C=O.CO/C(C)=[NH+]\O | 16 ± 2 | 272 ± 2
COCO/C(C)=[NH+]\O -> CO[C]O/C(C)=[NH+]\O.[H][H] | 279 ± 2 | 409 ± 2
NC(=O)CCF.NN(O)COO -> NN(COO)OC(N)(O)CCF | -7 ± 4 | 174 ± 4
NC(=O)CCF.NN(O)COO -> NC(O)(CCF)NN(O)COO | -5 ± 4 | 196 ± 4
C=C=C(NC=C)C(C)C#N -> C=C/N=C(/C=C)C(C)C#N | -60 ± 3 | 231 ± 3
C=C=C(NC=C)C(C)C#N -> C=C1CC=[NH+][C-]1C(C)C#N | -21 ± 3 | 242 ± 3
CCN(C)CC=N -> C=CN.C=NCC | 63 ± 2 | 245 ± 2
CCN(C)CC=N -> C/C=N/C.C=CN | 46 ± 2 | 254 ± 2
CCN(C)CC=N -> CC[NH+](C)C[C-]=N | 277 ± 2 | 279 ± 2
CCN(C)CC=N -> CCN(C)/C=C/N | 3 ± 2 | 357 ± 2
C=NCC(N)=C=CC -> C=NCC(C)C#CN | 20 ± 2 | 148 ± 2
C=NCC(N)=C=CC -> C#N.C=C(N)/C=C/C | -63 ± 2 | 171 ± 2
C=NCC(N)=C=CC -> C=NCC(=N)/C=C/C | -77 ± 2 | 208 ± 2
C=NCC(N)=C=CC -> C/C=C1\CNCC1=N | -124 ± 2 | 217 ± 2
C=NCC(N)=C=CC -> CC=C=C1CNCN1 | -29 ± 2 | 240 ± 9
C=NCC(N)=C=CC -> C=N/C=C(N)/C=C/C | -100 ± 2 | 245 ± 2
C=NCC(N)=C=CC -> C/C=C1/CNCC1=N | -120 ± 2 | 268 ± 9